Partners for CC(=O)N[N+](=O)[O-]: lowest calculated barriers found (gas phase, electronic energies; relative to separate molecules; products apart, ions in contact; closed-shell steps only)

formonitrile oxide: CC(=O)/N=[N+](\[O-])O/C=N\O, barrier 23 ± 1 kcal/mol, ΔE -7 ± 1 kcal/mol
boron trifluoride: CC(=N)OB(F)F.O=[N+]([O-])F, barrier 42 ± 1 kcal/mol, ΔE 41 ± 1 kcal/mol
ammonia: CC(=O)/N=[N+](\[O-])O.N, barrier 9 ± 1 kcal/mol, ΔE 13 ± 1 kcal/mol
silane: CC(N[N+](=O)[O-])O[SiH3], barrier 42 ± 1 kcal/mol, ΔE -34 ± 1 kcal/mol
methanol: C/C(O)=N\[N+](=O)[O-].CO, barrier 24 ± 1 kcal/mol, ΔE 6 ± 1 kcal/mol
phosphine: CC(=O)[NH+]=[PH3].O=N[O-], barrier 41 ± 1 kcal/mol, ΔE 35 ± 2 kcal/mol